Calculated reactions, lowest barriers found (electronic energies, gas phase; reactants and products apart)

product, reaction energy, barrier (kJ/mol)

From O=[N+]([O-])c1ccc(COP(=O)(O)O)cc1.O=[O+][O-]
O=[N+]([O-])[C@@]12C=CC(COP(=O)(O)O)=C[C@@H]1OOO2	-90 ± 5	74 ± 5
O=[N+]([O-])C1=C[C@@H]2OOO[C@]2(COP(=O)(O)O)C=C1	-94 ± 5	79 ± 5
O=[N+]([O-])c1ccc(COP2(O)(O)OOOO2)cc1	89 ± 5	162 ± 5
From CS(=O)COP(=O)(O)O.O=COO
CS(=O)COP(=O)(O)OC(O)OO	-6 ± 4	49 ± 4
[CH2-][S+](COP(=O)(O)O)OC(O)OO	107 ± 4	176 ± 4
From COP(=O)(O)O.Oc1ccccc1
COP(=O)(O)O.O=C1C=CC=CC1	79 ± 4	134 ± 4
COP(=O)(O)OC1C=CC(O)=CC1	88 ± 4	195 ± 4
COP1(O)(O)OC2C=CC1C(O)=C2	236 ± 4	286 ± 4
From C=P.O=P(O)(O)OCc1ccccc1
CPOP(=O)(O)OCc1ccccc1	-148 ± 4	29 ± 4
C=PO[PH](O)(O)OCc1ccccc1	63 ± 4	170 ± 4
From C=P.O=P(O)(O)OCBr
O=P(O)(OCP)OCBr	-46 ± 3	103 ± 3
C=PO[PH](O)(O)OCBr	56 ± 3	176 ± 3
C=O.O=P(O)(O)CPBr	-43 ± 3	233 ± 3
OP(O)(O)(C=P)OCBr	72 ± 3	238 ± 3
From CN(C)COP(=O)(O)O.P
CN(C)COP(O)(O)(O)P	113 ± 3	164 ± 3
CN(C)COP(=O)(O)OP.[H][H]	38 ± 3	303 ± 3
From COP(=O)(O)O.c1cc[nH]c1
COP(O)(O)(O)n1cccc1	66 ± 3	155 ± 3
COP(O)(O)(O)C1C=CN=C1	179 ± 3	222 ± 3
COP(O)(O)(O)c1ccc[nH]1	64 ± 3	238 ± 3
From CC#CCOP(=O)(O)O.[SiH4]
CC#CCO[PH](O)(O)O[SiH3]	12 ± 3	100 ± 3
CC#CCOP(=O)(O)O[SiH3].[H][H]	-74 ± 3	169 ± 3
From O=P(O)(O)OCS.[SiH4]
O[PH](O)(O[SiH3])OCS	10 ± 2	124 ± 2
O=P(O)(O[SiH3])OCS.[H][H]	-57 ± 2	173 ± 2
From C=CO.O=P(O)(O)OCc1ccncc1
C=COP(O)(O)(O)OCc1ccncc1	9 ± 4	66 ± 4
From CC(=O)OCOP(=O)(O)O.O
CC(=O)OCOP(O)(O)(O)O	39 ± 3	133 ± 3
CC(O)(O)OCOP(=O)(O)O	28 ± 3	205 ± 3